Isomers, calculated energies in kcal/mol (gas phase, no zero-point energy; best shapes found)

| isomer | energy |
|---|---|
| CC1=NCOC1(C)F | 0.0 |
| C/C(=N/C=O)C(C)F | 9.1 ± 0.6 |
| C=C(F)/C(C)=N/CO | 27.7 ± 0.6 |
| C/C(F)=C(/C)N1CO1 | 70.7 ± 0.6 |

| isomer | energy |
|---|---|
| CCC(CO)C(=O)CO | 0.0 |
| CC/C(CO)=C(/O)CO | 11.7 ± 0.4 |
| CC[C@@H]1CO[C@]1(O)CO | 13.1 ± 0.4 |
| CCC(CO)/C(O)=C\O | 14.1 ± 0.4 |
| CC[C@@H](CO)[C@@]1(O)CO1 | 21.9 ± 0.4 |

| isomer | energy |
|---|---|
| CC(C)(C=S)CCO | 0.0 |
| CC(CC=S)CCO | 1.9 ± 0.6 |
| C[C@@]1(CCO)C[C@H]1S | 6.7 ± 0.6 |

| isomer | energy |
|---|---|
| C=C/C(C)=C\C(=C)CC | 0.0 |
| C=C1C(C)=CC1(C)CC | 5.8 ± 0.4 |
| C=C=C(C)/C=C(\C)CC | 12.3 ± 0.4 |
| C=C1C/C1=C\C(C)CC | 29.2 ± 0.4 |

| isomer | energy |
|---|---|
| CC(=N)/N=C(\C)N | 0.0 |
| CC1N=C(N)CN1 | 0.3 ± 0.5 |
| C=C(N)/N=C(\C)N | 6.8 ± 0.5 |
| C=CN/N=C(\C)N | 33.9 ± 0.5 |
| CC(=N)N1NC1C | 43.7 ± 0.5 |
| C=C(N)N1NC1C | 50.9 ± 0.5 |
| C=C(N)[N-]/[NH+]=C/C | 52.7 ± 0.5 |
| C=C(N)[N+](=N)[CH-]C | 56.8 ± 0.5 |

| isomer | energy |
|---|---|
| N=C(F)C#C/N=C\O[SiH2]N | 0.0 |
| N=C(F)C#CNC1ON[SiH2]1 | 96.3 ± 0.7 |
| NC(F)=C=C=NC1ON[SiH2]1 | 98.9 ± 0.7 |

| isomer | energy |
|---|---|
| C/C=C/O/C=C\CS | 0.0 |
| C=C[C@@H]1O[C@@H]1CCS | 4.9 ± 0.6 |
| C=C[CH-]/[O+]=C\CCS | 43.2 ± 2.1 |

| isomer | energy |
|---|---|
| C[C@@H]1CCS[C@@]1(C)SN | 0.0 |
| C/C(CCS)=C(/C)SN | 20.5 ± 0.6 |
| C[C@H](CC=S)[C@H](C)SN | 21.0 ± 0.6 |

| isomer | energy |
|---|---|
| COC(=O)C(C)NN | 0.0 |
| CCC(O)(N=N)OC | 18.5 ± 0.6 |
| C=CC(O)(NN)OC | 24.0 ± 0.6 |
| CO[C@@]1(O)[C@H](C)N1N | 34.0 ± 0.6 |
| COC1(O)[C-](C)N1[NH3+] | 93.9 ± 0.6 |

| isomer | energy |
|---|---|
| C=C/C=N\C=O | 0.0 |
| C1=N[C@H]2C[C@H]2O1 | 5.9 ± 0.4 |
| C1=N[C@@H]2O[C@@H]2C1 | 9.5 ± 0.4 |
| C=C/N=C\C=O | 12.0 ± 0.4 |
| C1=CN2CC2O1 | 24.7 ± 0.4 |
| C1=N[C@@H]2C[C@H]1O2 | 28.8 ± 0.4 |
| C1=CN2OC2C1 | 41.1 ± 0.4 |